Calculated reactions, lowest barriers found (gas phase, electronic energies; reactants and products apart; closed-shell steps only; from a machine-learned potential)

C=C=[N+]=C(F)N=[SiH-]

| product | reaction energy (kcal/mol) | barrier (kcal/mol) |
|---|---|---|
| C=C/N=C(/F)[N+]#[Si-] | -32.0 ± 0.5 | 6.4 ± 0.5 |
| C=[C-][N+]#C/N=[SiH]\F | -14.5 ± 0.5 | 19.4 ± 0.5 |
| C#C/N=C(/F)[NH+]=[SiH-] | 3.5 ± 0.5 | 44.1 ± 0.5 |

N=C1C=NNCN1

| product | reaction energy (kcal/mol) | barrier (kcal/mol) |
|---|---|---|
| NC1=NCNN=C1 | -2.8 ± 0.5 | 46.3 ± 0.5 |
| N=C1C=N[NH2+]C[N-]1 | 40.8 ± 0.5 | 59.1 ± 0.5 |
| C=N/N=C\C(=N)N | 10.8 ± 0.5 | 62.3 ± 0.5 |
| [NH-]C1=CN=NC[NH2+]1 | 39.1 ± 0.5 | 67.9 ± 0.5 |
| N=C1[C]NNCN1 | 39.0 ± 0.5 | 82.1 ± 0.5 |
| C=NC(=N)CN=N | 28.0 ± 0.5 | 83.0 ± 0.5 |

C[C@H]1O[C@H](N)S1.O=C1C=C1

| product | reaction energy (kcal/mol) | barrier (kcal/mol) |
|---|---|---|
| C[C@H]1O[C@H](N[C@H]2C=C2O)S1 | -6.6 ± 0.7 | 36.8 ± 0.7 |

CCOC(COC)C(O)O

| product | reaction energy (kcal/mol) | barrier (kcal/mol) |
|---|---|---|
| CCOC(C=O)COC.O | 13.5 ± 0.4 | 46.8 ± 0.4 |
| CCOCCOC.O=CO | 5.7 ± 0.4 | 85.2 ± 0.4 |
| C=O.CCOC(C)C(O)O | 8.0 ± 0.4 | 90.2 ± 2.0 |